Isomers by computed energy, eV (gas phase, no zero-point energy; best shapes found; ±0.017 eV)

CC1(C)[C@]23CC=C[C@]12CC3 < CC(C)=C1CCC=C2CC21 < C=C[C@]12C[C@H]1C(=C)C2(C)C < CC1(C)[C@]23CC[C@@H]4[C@H](C2)[C@]413 < CC1(C)C2=CCCC1=CC2
0.00, 0.20, 0.27, 1.35, 1.45